Isomers, calculated energies in kcal/mol (gas phase, electronic energies; best shapes found; machine-learned potential, ±1 kcal/mol)

isomer,energy
N#CCC(O)(O)Cc1ccc(Cl)cc1,0.0
N#CC[C@@]1(O)CC2=CC=C(Cl)C[C@@H]2O1,24.9
N#CC[C@@]1(O)C[C@@]2(C=CC(Cl)=CC2)O1,40.9